Easiest reactions found, calculated (electronic energies, gas phase; products apart; closed-shell steps only; machine-learned potential)

# C/C=C(O)/C(=C/CCO)SC
  C=C/C=C(SC)/C(O)=C/C.O   Ea = 67.1 ± 0.8 kcal/mol, ΔE 7.3 ± 0.8 kcal/mol
  C/C=C(\O)[C@@H](SC)[C@@H]1CCO1   Ea = 73.5 ± 0.8 kcal/mol, ΔE 10.6 ± 0.8 kcal/mol
  C=[S+][C-](CCCO)/C(O)=C/C   Ea = 77.5 ± 2.1 kcal/mol, ΔE 31.5 ± 0.8 kcal/mol
  C/C=C(O)/C(=C/C)SC.C=O   Ea = 93.8 ± 0.8 kcal/mol, ΔE 18.0 ± 0.8 kcal/mol

# CN1CCC1(C)CN
  C=C(C)CN.C=NC   Ea = 64.3 ± 2.1 kcal/mol, ΔE 16.5 ± 0.6 kcal/mol

# BN(C)C(=S)/C(=C\F)N(C)O
  BN(C)C1=C(C(O)F)N(C)S1   Ea = 60.1 ± 0.9 kcal/mol, ΔE -23.8 ± 0.8 kcal/mol
  BN(C)C(S)=C=CF.C=NO   Ea = 63.0 ± 0.8 kcal/mol, ΔE 32.6 ± 0.8 kcal/mol

# C/C(F)=C1\C[C@@H](C)CC[C@H]1C
  C=C([C@H](C)C/C=C/C)[C@@H](C)F   Ea = 72.9 ± 0.8 kcal/mol, ΔE 24.1 ± 0.8 kcal/mol

# FC12N=CC1=NO2
  C#N.N#CC(=O)F   Ea = 14.5 ± 0.5 kcal/mol, ΔE -99.2 ± 0.5 kcal/mol
  O=NC1=CN=C1F   Ea = 18.6 ± 0.5 kcal/mol, ΔE 0.0 ± 2.1 kcal/mol
  N#C/C=N\C(=O)F   Ea = 19.8 ± 2.1 kcal/mol, ΔE -111.9 ± 0.5 kcal/mol
  FC1=NC2[C]N2O1   Ea = 28.6 ± 0.6 kcal/mol, ΔE 15.3 ± 0.5 kcal/mol

# BC1=C(C)POC(=C)C1
  [BH2-]=C1CC(=C)[O+]=PC1C   Ea = 36.0 ± 0.7 kcal/mol, ΔE 33.8 ± 2.1 kcal/mol
  CC(=P)C1BCC(=O)C1   Ea = 43.0 ± 0.7 kcal/mol, ΔE -6.7 ± 0.6 kcal/mol
  B[C@@]12C[C@]1(C)OP=C2C   Ea = 47.5 ± 0.6 kcal/mol, ΔE -1.8 ± 0.6 kcal/mol
  B[C@@]12C[C@]1(C)OPC2=C   Ea = 62.1 ± 0.7 kcal/mol, ΔE 7.3 ± 0.6 kcal/mol
  B/C(C=C=C)=C(\C)PO   Ea = 78.4 ± 0.6 kcal/mol, ΔE 26.8 ± 0.6 kcal/mol

# CC[C@@]1(O)NOC[C@@H]1C
  CCC(=O)C(C)CON   Ea = 36.9 ± 0.6 kcal/mol, ΔE 4.8 ± 0.6 kcal/mol
  CCC1=NOCC1C.O   Ea = 50.1 ± 0.6 kcal/mol, ΔE 1.1 ± 0.6 kcal/mol
  CC[C@](N)(O)[C@@H](C)C=O   Ea = 61.5 ± 2.1 kcal/mol, ΔE -34.9 ± 0.6 kcal/mol

# C[C@@H](F)[C@@]1(O)NCCCO1
  CC(F)C(=O)NCCCO   Ea = 42.6 ± 0.7 kcal/mol, ΔE -9.6 ± 0.7 kcal/mol
  CC(F)C1=NCCCO1.O   Ea = 51.5 ± 0.7 kcal/mol, ΔE 10.1 ± 0.7 kcal/mol
  CC(F)/C(O)=N/CCCO   Ea = 55.5 ± 0.7 kcal/mol, ΔE 6.2 ± 0.7 kcal/mol